Calculated reactions, lowest barriers found (gas phase, no zero-point energy; reactants and products apart; closed-shell steps only)

**C=C(F)SC(S)CCC**
- CC(F)=S.CCCC=S: barrier 121 ± 3 kJ/mol   ΔE 45 ± 3 kJ/mol
- CC(F)=S.CC/C=C/S: barrier 180 ± 3 kJ/mol   ΔE 48 ± 3 kJ/mol
- C=C(F)S.CCCC=S: barrier 202 ± 3 kJ/mol   ΔE 97 ± 3 kJ/mol
- CCCC(S)CC(F)=S: barrier 257 ± 9 kJ/mol   ΔE -44 ± 3 kJ/mol
- C=C(F)S/C=C\CC.S: barrier 275 ± 9 kJ/mol   ΔE 84 ± 3 kJ/mol
- C=C(F)S/C=C/CC.S: barrier 284 ± 9 kJ/mol   ΔE 84 ± 3 kJ/mol
- C#CSC(S)CCC.F: barrier 289 ± 3 kJ/mol   ΔE 109 ± 3 kJ/mol

---

**CO[C@@H]1N[C@@H](C)N[SiH2]1**
- CC1N=C[SiH2]N1.CO: barrier 211 ± 2 kJ/mol   ΔE 38 ± 2 kJ/mol
- C=CNC(OC)[SiH2]N: barrier 251 ± 2 kJ/mol   ΔE 31 ± 2 kJ/mol

---

**C=C1NC1(O)F.N/N=C/C[SiH3]**
- NN[C@@H](C[SiH3])CC1=N[C@]1(O)F: barrier 61 ± 3 kJ/mol   ΔE -103 ± 3 kJ/mol
- C=C(N)C(=O)F.N/N=C/C[SiH3]: barrier 202 ± 3 kJ/mol   ΔE -203 ± 3 kJ/mol
- C=C[SiH2]C/C=N/N.N=C(O)F: barrier 220 ± 4 kJ/mol   ΔE -187 ± 3 kJ/mol

---

**C[SiH2]NC(C)Br**
- CC=N.C[SiH2]Br: barrier 86 ± 2 kJ/mol   ΔE 36 ± 2 kJ/mol
- [CH2-][SiH2][NH2+]C(C)Br: barrier 293 ± 2 kJ/mol   ΔE 246 ± 2 kJ/mol
- C.CC(Br)N=[SiH2]: barrier 341 ± 2 kJ/mol   ΔE 205 ± 2 kJ/mol
- C[SiH2]/N=C(/C)Br.[H][H]: barrier 435 ± 2 kJ/mol   ΔE 123 ± 2 kJ/mol

---

**CC1(Cl)CCOC1=C=C=O**
- C=C1CCOC1=C=C=O.Cl: barrier 218 ± 3 kJ/mol   ΔE 83 ± 3 kJ/mol
- CC1=CCOC1=C=C=O.Cl: barrier 226 ± 3 kJ/mol   ΔE 46 ± 3 kJ/mol
- C=C(Cl)CCOC#CC=O: barrier 287 ± 3 kJ/mol   ΔE 163 ± 3 kJ/mol
- CC(Cl)(C=C=C=O)CC=O: barrier 353 ± 3 kJ/mol   ΔE 59 ± 3 kJ/mol
- CC(Cl)(C#CC=O)CC=O: barrier 358 ± 4 kJ/mol   ΔE 76 ± 3 kJ/mol

---

**C[C@@H](N)[C@](Br)(C=O)CN**
- CC=N.NC/C(Br)=C\O: barrier 176 ± 3 kJ/mol   ΔE 104 ± 3 kJ/mol
- C[C@@H](N)[C@@]1(Br)CN[C@H]1O: barrier 207 ± 3 kJ/mol   ΔE 45 ± 3 kJ/mol
- C[C@H]1N[C@@H](O)[C@]1(Br)CN: barrier 209 ± 3 kJ/mol   ΔE 38 ± 3 kJ/mol
- Br.C/C(N)=C(\C=O)CN: barrier 211 ± 3 kJ/mol   ΔE 19 ± 3 kJ/mol
- C/C(N)=C(/Br)CN.C=O: barrier 225 ± 3 kJ/mol   ΔE 100 ± 3 kJ/mol
- C=O.CC(N)/C(Br)=C/N: barrier 275 ± 3 kJ/mol   ΔE 102 ± 3 kJ/mol

---

**C[C@@H]1[C@@H](S)C1(F)F**
- C/C=C(/F)C(F)S: barrier 241 ± 9 kJ/mol   ΔE -16 ± 2 kJ/mol
- C=CC(F)(F)CS: barrier 249 ± 2 kJ/mol   ΔE -54 ± 2 kJ/mol
- CCC(F)(F)C=S: barrier 254 ± 2 kJ/mol   ΔE -57 ± 2 kJ/mol
- C/C(=C\S)C(F)F: barrier 297 ± 2 kJ/mol   ΔE -67 ± 2 kJ/mol
- CC1C(F)=C1S.F: barrier 343 ± 2 kJ/mol   ΔE 174 ± 2 kJ/mol
- CC1=C(F)C1S.F: barrier 356 ± 2 kJ/mol   ΔE 164 ± 2 kJ/mol
- C[C@@H]1[C@H](F)[C@@]1(F)S: barrier 411 ± 2 kJ/mol   ΔE 29 ± 2 kJ/mol

---

**C=C[C@@](C)(OC)[C@H](C)OC**
- C/C=C(\C)C(C)OC.C=O: barrier 190 ± 2 kJ/mol   ΔE 28 ± 2 kJ/mol
- C/C=C(/C)C(C)OC.C=O: barrier 199 ± 2 kJ/mol   ΔE 32 ± 2 kJ/mol
- C=CC(C)(C=C)OC.CO: barrier 293 ± 2 kJ/mol   ΔE 81 ± 2 kJ/mol
- C=C=C(C)C(C)OC.CO: barrier 322 ± 2 kJ/mol   ΔE 105 ± 2 kJ/mol
- CO[C@]1(C)CCCO[C@H]1C: barrier 432 ± 3 kJ/mol   ΔE -96 ± 2 kJ/mol
- C/C=C\[C@@](C)(OC)[C@H](C)O: barrier 448 ± 2 kJ/mol   ΔE -47 ± 2 kJ/mol

---

**O[SiH]1CC2=C(C2)C(=S)N1**
- O[SiH]1CC2=C(C2)C(S)=N1: barrier 171 ± 3 kJ/mol   ΔE 58 ± 3 kJ/mol
- O[SiH]1C=C2CC2=C([S-])[NH2+]1: barrier 241 ± 3 kJ/mol   ΔE 113 ± 3 kJ/mol
- O[SiH]1CC2=CC2=C(S)N1: barrier 258 ± 3 kJ/mol   ΔE 101 ± 3 kJ/mol
- C=CC(=C)C(=S)N[SiH]=O: barrier 277 ± 3 kJ/mol   ΔE 7 ± 3 kJ/mol
- O[Si-]1CC2=C(C2)C(S)=[NH+]1: barrier 298 ± 3 kJ/mol   ΔE 192 ± 3 kJ/mol

---

**NC1=C(O)CCCO1**
- N=C1OCCCC1O: barrier 247 ± 3 kJ/mol   ΔE -29 ± 2 kJ/mol
- N=C=C(O)CCCO: barrier 280 ± 2 kJ/mol   ΔE 123 ± 2 kJ/mol
- NC1=C=CCCO1.O: barrier 377 ± 2 kJ/mol   ΔE 203 ± 3 kJ/mol

---

**CC1=NC2(Cl)CN=C2O1**
- C=Nc1oc(C)nc1Cl: barrier 86 ± 3 kJ/mol   ΔE -146 ± 3 kJ/mol
- C=C1N=C2CN=C2O1.Cl: barrier 250 ± 3 kJ/mol   ΔE 118 ± 3 kJ/mol

---

**CC(=O)[C@@](C)(F)[C@@H](C)C=O**
- CC1=CO[C@](C)(O)[C@@]1(C)F: barrier 175 ± 3 kJ/mol   ΔE 4 ± 3 kJ/mol
- C=C1O[C@H](O)[C@H](C)[C@]1(C)F: barrier 196 ± 3 kJ/mol   ΔE 15 ± 3 kJ/mol
- CC(=O)C(C)(F)/C(C)=C/O: barrier 306 ± 3 kJ/mol   ΔE 31 ± 3 kJ/mol
- C=C(O)[C@@](C)(F)[C@@H](C)C=O: barrier 306 ± 3 kJ/mol   ΔE 54 ± 3 kJ/mol